Partners for FC(F)CBr: lowest calculated barriers found (gas phase, no zero-point energy; relative to the pair in contact; products in contact; from a machine-learned potential, ±0.5 kcal/mol)

- fluoride → FCC(F)F.[Br-] (barrier 8 kcal/mol, reaction energy -29 kcal/mol)
- cyanomethanide → N#CCCC(F)F.[Br-] (barrier 9 kcal/mol, reaction energy -60 kcal/mol)
- acetaldehyde enolate → O=CCCC(F)F.[Br-] (barrier 14 kcal/mol, reaction energy -49 kcal/mol)
- chloride → FC(F)CCl.[Br-] (barrier 17 kcal/mol, reaction energy -9 kcal/mol)
- protonated formaldehyde → FC(F)C[OH+]CBr (barrier 47 kcal/mol, reaction energy +4 kcal/mol)